[1,6] shift of a group, calculated (gas phase, electronic energies; closed-shell steps only; from a machine-learned potential)

barrier in eV
[N-]=[N+]=C/C=C/CS → C=C/C=C\N=N/S: 2.10 ± 0.04
CSC/C=C/N[N+](=O)[O-] → CS(=O)C/C=C/NN=O: 3.30 ± 0.03
S=NC#CC1CS1 → [S-]C1C#CN=[S+]C1: 2.38 ± 0.09
[N-]=[N+]=C/C=C/CN → C=C/C=C\N=N/N: 3.10 ± 0.03